Calculated reactions, lowest barriers found (gas phase, no zero-point energy; reactants and products apart; machine-learned potential)

Reactions of C=P.OCCCF

| product | barrier (kJ/mol) | reaction energy (kJ/mol) | kind |
|---|---|---|---|
| CPOCCCF | 110 ± 2 | -154 ± 2 | addition |
| FCCCOCP | 155 ± 2 | -56 ± 2 | addition |

Reactions of CC(=O)OC(=O)CS(C)(=O)=O.CS

| product | barrier (kJ/mol) | reaction energy (kJ/mol) | kind |
|---|---|---|---|
| CS(=O)(=O)CC(=O)O.CSC(C)=O | 146 ± 4 | -40 ± 4 |  |
| CSC(O)(CS(C)(=O)=O)OC(C)=O | 181 ± 4 | -26 ± 4 | addition |
| CSS(C)(=O)(O)CC(=O)OC(C)=O | 203 ± 4 | 197 ± 4 | addition |
| CC=O.CSOC(=O)CS(C)(=O)=O | 351 ± 9 | 96 ± 4 |  |
| CS(=O)(=O)CC=O.CSOC(C)=O | 392 ± 9 | 95 ± 4 |  |